Substitution at carbon, calculated reaction energy (electronic energies, gas phase; relative to the pair in contact; products in contact; closed-shell steps only; machine-learned potential, ±3 kJ/mol)

(reaction energy; kJ/mol)
- C=C[O-].C=NCBr → C=COCN=C.[Br-]: -132
- C/N=C\S.[C-]#N → C/N=C\C#N.[SH-]: -30
- C=NCC#CC.[OH-] → C=NCO.[C-]#CC: +47
- C#CC/C=N\C.[Br-] → C/N=C\Br.[CH-]=C=C: +258
- C=NCc1ccccc1.[Br-] → Brc1ccccc1.C=N[CH2-]: +326
- C=NCc1ccccc1.[F-] → C=NCF.[c-]1ccccc1: +241